Calculated barriers (gas phase, no zero-point energy; relative to separate molecules; from a machine-learned potential)

Reactions of C#CC(CC)(NC)SC
- CCC(=C=CSC)NC: barrier 1.71 ± 0.03 eV
- C#C/C(CC)=N\C.CS: barrier 1.90 ± 0.09 eV
- C=C=C(CC)NC.C=S: barrier 1.96 ± 0.03 eV
- CCC1(SC)[C-]=C[NH+]1C: barrier 2.48 ± 0.03 eV
- C=C.C=C=C(NC)SC: barrier 2.56 ± 0.03 eV
- C#C.CC/C(=N/C)SC: barrier 2.60 ± 0.03 eV
- CNC1=C(SC)CCC1: barrier 3.19 ± 0.03 eV
Reactions of CP1=CC=1[SiH3].C[C@@H]1O[C@@]1(F)S
- C[C@@H]1O[C@@]1(F)S[C@@]1([SiH3])CP1C: barrier 1.66 ± 0.03 eV
- C/P=C(\[SiH3])CS[C@]1(F)O[C@H]1C: barrier 1.79 ± 0.09 eV
Reactions of OCSC1(F)[BH2-][O+]1C1C=C1
- BOC1C=C1.O[C@@H]1S[C@@H]1F: barrier 1.80 ± 0.03 eV
Reactions of CC12CN=C1OCO2
- C=NC1=C(C)OCO1: barrier 0.98 ± 0.02 eV
- [CH2-]/[O+]=C(\C)CN=C=O: barrier 1.33 ± 0.03 eV
Reactions of N[C@@]1(O)[C@H](O)[C@H]1CO
- NC(=O)/C=C/CO.O: barrier 1.63 ± 0.03 eV
- C=CC(O)C(N)(O)O: barrier 2.26 ± 0.03 eV
- N=C1[C@H](O)[C@H]1CO.O: barrier 2.92 ± 0.02 eV
- NC1=C(CO)C1O.O: barrier 3.11 ± 0.02 eV
Reactions of C=C(/C=C/C)/C=N/C
- C/N=C/C1=CC(C)C1: barrier 1.92 ± 0.03 eV
- C=C/C=C(C)/C=N/C: barrier 3.15 ± 0.02 eV